Computed reactions, easiest found (electronic energies, gas phase; reactants and products apart; closed-shell steps only)

Start: C=C=C=NC(Cl)N=C(C)C
- C=C(C#N)C(C)(C)/N=C/Cl: activation energy 0.67 ± 0.03 eV; ΔE = -1.90 ± 0.03 eV

* * *

Start: C=C1O[C@H](O)NN[C@]1(C)F
- CC(=O)C(C)(F)NNC=O: activation energy 1.42 ± 0.03 eV; ΔE = -0.82 ± 0.03 eV
- CC(=O)C(C)(F)N/N=C\O: activation energy 1.60 ± 0.03 eV; ΔE = -0.52 ± 0.03 eV
- CC(=O)C(C)(F)N/N=C/O: activation energy 1.81 ± 0.03 eV; ΔE = -0.40 ± 0.03 eV
- C=C(O)C(C)(F)NNC=O: activation energy 1.95 ± 0.03 eV; ΔE = -0.40 ± 0.03 eV

* * *

Start: CC1=NC(CC(=N)CO)CC1
- C=C1CCC(CC(=N)CO)N1: activation energy 3.19 ± 0.03 eV; ΔE = 0.38 ± 0.03 eV
- CC(=N)CO.CC1=CCC=N1: activation energy 3.28 ± 0.03 eV; ΔE = 1.01 ± 0.03 eV
- CC1=NC(C)CC1.N#CCO: activation energy 4.49 ± 0.03 eV; ΔE = 0.60 ± 0.03 eV
- C=O.CC1=NC(CC=N)CC1: activation energy 4.69 ± 0.03 eV; ΔE = 1.13 ± 0.03 eV

* * *

Start: C/C(=C(\N)C=O)C(C)(S)CO
- C/C(CO)=C(\C)C(N)=C=O.S: activation energy 2.16 ± 0.03 eV; ΔE = 1.28 ± 0.03 eV
- C=C(/C(N)=C\O)C(C)(S)CO: activation energy 2.65 ± 0.03 eV; ΔE = 0.53 ± 0.03 eV
- C/C(S)=C(\C)C(N)=C=O.CO: activation energy 3.26 ± 0.09 eV; ΔE = 1.36 ± 0.03 eV
- C/C(=C(\N)C=O)C(C)S.C=O: activation energy 3.95 ± 0.03 eV; ΔE = 0.70 ± 0.03 eV

* * *

Start: CCO/C(C)=C(\Cl)CN
- C=C.CC(=O)C(Cl)CN: activation energy 1.96 ± 0.03 eV; ΔE = 0.15 ± 0.03 eV
- C/C(O)=C(/Cl)CN.C=C: activation energy 2.87 ± 0.03 eV; ΔE = 0.49 ± 0.03 eV
- CCOC(C)=C=CN.Cl: activation energy 3.21 ± 0.03 eV; ΔE = 1.00 ± 0.03 eV
- C=C(Cl)C(C)(N)OCC: activation energy 3.26 ± 0.09 eV; ΔE = -0.21 ± 0.03 eV
- C=C=C(Cl)CN.CCO: activation energy 3.40 ± 0.03 eV; ΔE = 1.36 ± 0.03 eV

* * *

Start: NC#CNCS.NCCSCF
- N[C][C@H](NCS)[C@H](CN)SCF: activation energy 2.05 ± 0.09 eV; ΔE = -0.43 ± 0.04 eV
- N[C]C(NCS)NCCSCF: activation energy 2.07 ± 0.04 eV; ΔE = -0.35 ± 0.04 eV

* * *

Start: C[n+]1c([O-])coc1C(=N)N
- CN([C]C(=N)N)C(=O)C=O: activation energy 2.56 ± 0.03 eV; ΔE = 1.68 ± 0.03 eV
- CN1C(=O)COC12NC2=N: activation energy 2.83 ± 0.03 eV; ΔE = 0.74 ± 0.03 eV
- N=C(N)C12CN1C(=O)CO2: activation energy 3.57 ± 0.03 eV; ΔE = 0.37 ± 0.03 eV

* * *

Start: CC12C[BH-]3C[NH+]1C2O3
- C=C(C)C1NCBO1: activation energy 0.69 ± 0.02 eV; ΔE = -0.88 ± 0.03 eV
- CC1CBCN1.[C-]#[O+]: activation energy 2.28 ± 0.02 eV; ΔE = 0.37 ± 0.03 eV

* * *

Start: C=C=C(P)Cl.CC1(N)C=N1
- C=C(C(=P)Cl)[C@H]1N[C@]1(C)N: activation energy 0.87 ± 0.03 eV; ΔE = -2.04 ± 0.03 eV
- C#C[C@](P)(Cl)[C@@H]1N[C@@]1(C)N: activation energy 1.18 ± 0.03 eV; ΔE = -1.09 ± 0.03 eV

* * *

Start: CCC#CC(C)(C)C(C)O
- C=CO.CCC=C=C(C)C: activation energy 2.74 ± 0.02 eV; ΔE = 1.08 ± 0.02 eV
- C=CC(C)(C)C#CCC.O: activation energy 3.16 ± 0.02 eV; ΔE = 0.72 ± 0.02 eV
- CC=O.CCC#CC(C)C: activation energy 3.86 ± 0.02 eV; ΔE = 0.69 ± 0.02 eV
- C.CCC#CC(C)(C)C=O: activation energy 3.86 ± 0.02 eV; ΔE = 0.56 ± 0.02 eV
- C=CO.CCC#CC(C)C: activation energy 4.61 ± 0.02 eV; ΔE = 1.09 ± 0.02 eV
- C#CCC.C=C(C)C(C)O: activation energy 4.65 ± 0.02 eV; ΔE = 1.21 ± 0.02 eV
- CC(O)C(C)(C)C=C1CC1: activation energy 4.67 ± 0.02 eV; ΔE = 0.38 ± 0.02 eV

* * *

Start: CCC(Br)SC#N
- C/C=C\Br.N=C=S: activation energy 2.01 ± 0.02 eV; ΔE = 0.65 ± 0.02 eV
- Br.C/C=C\SC#N: activation energy 2.44 ± 0.02 eV; ΔE = 0.81 ± 0.02 eV
- C/C=C/Br.N#CS: activation energy 2.67 ± 0.02 eV; ΔE = 1.04 ± 0.02 eV
- CCC(Br)N=C=S: activation energy 2.76 ± 0.09 eV; ΔE = -0.24 ± 0.02 eV
- CCC(C#N)SBr: activation energy 2.76 ± 0.02 eV; ΔE = -0.13 ± 0.02 eV
- CC(CBr)SC#N: activation energy 3.30 ± 0.02 eV; ΔE = -0.14 ± 0.02 eV
- C#N.CCC(=S)Br: activation energy 3.60 ± 0.09 eV; ΔE = 0.81 ± 0.02 eV

* * *

Start: C=C1CN=C=C(N)C1
- C=C1CN=CC(=N)C1: activation energy 1.25 ± 0.02 eV; ΔE = -1.85 ± 0.02 eV
- CC12CN=C1C(=N)C2: activation energy 2.48 ± 0.02 eV; ΔE = 0.52 ± 0.03 eV
- C=C1C=NC#CC1.N: activation energy 3.39 ± 0.03 eV; ΔE = 1.67 ± 0.03 eV